[1,2] hydrogen shift, calculated (gas phase, no zero-point energy; closed-shell steps only; from a machine-learned potential)

barrier, reaction energy in eV
C#CC[C@@H]1N[C@H]1CC=C → C#CCC1[NH2+][C-]1CC=C: 2.78 ± 0.03, 2.15 ± 0.03
C=CCPNO → C=CCP[NH2+][O-]: 2.21 ± 0.02, 0.95 ± 0.02
N#CC[C@@H]1N[C@H]1c1ccc(F)cc1 → N#CCC1[NH2+][C-]1c1ccc(F)cc1: 2.74 ± 0.04, 2.07 ± 0.04
[O-]c1nnc[nH+]n1 → O=C1N=NCN=N1: 2.51 ± 0.02, 0.51 ± 0.02
COC[C@@H]1N(C)[C@@]1(C)N → COC[C-]1[NH+](C)C1(C)N: 2.96 ± 0.03, 1.89 ± 0.03
CC(C)[C@@H]1N[C@H]1CN → CC(C)C1[NH2+][C-]1CN: 2.83 ± 0.02, 2.09 ± 0.02
CC1=COCC1(C)C → CC1[C]OCC1(C)C: 2.82 ± 0.01, 1.79 ± 0.01
COC[C@@H]1N[C@H]1C1CC1 → COCC1[NH2+][C-]1C1CC1: 2.92 ± 0.03, 2.18 ± 0.03
F[C@@H]1N[C@H]1c1ccc(Cl)cc1 → FC1[NH2+][C-]1c1ccc(Cl)cc1: 2.66 ± 0.03, 1.97 ± 0.03
OC[SiH](Br)S/N=C\S → OC[SiH](Br)SN[C]S: 3.20 ± 0.02, 1.31 ± 0.02